Computed barriers and reaction energies (electronic energies, gas phase; relative to the pair in contact; products in contact)

reactant: C=C[CH:1](C)[Cl:2].[Br-:3]
product: C=C[CH:1](C)[Br:3].[Cl-:2]
bonds: broken C1-Cl2; formed C1-Br3
barrier: 18.7 ± 0.5 kcal/mol
reaction energy: +6.8 ± 0.5 kcal/mol

reactant: C[CH:1](C=[CH2:3])[Cl:2].[Br-:4]
product: C/[CH:1]=C\[CH2:3][Br:4].[Cl-:2]
bonds: broken C1-Cl2; formed C3-Br4
barrier: 22.1 ± 0.5 kcal/mol
reaction energy: +9.4 ± 0.5 kcal/mol

reactant: C[CH:1](C=[CH2:3])[Cl:2].[Br-:4]
product: C/[CH:1]=C/[CH2:3][Br:4].[Cl-:2]
bonds: broken C1-Cl2; formed C3-Br4
barrier: 22.3 ± 0.5 kcal/mol
reaction energy: +7.1 ± 0.5 kcal/mol

reactant: C=C[CH:2]([CH3:1])[Cl:3].[Br-:4]
product: C=C[CH:2]=[CH2:1].[BrH:4].[Cl-:3]
bonds: broken C1-H5, C2-Cl3; formed H5-Br4
barrier: 32.1 ± 0.5 kcal/mol
reaction energy: +25.8 ± 0.5 kcal/mol

reactant: C=[CH:3][CH:1](C)[Cl:2].[Br-:4]
product: C=[C:3]=[CH:1]C.[BrH:4].[Cl-:2]
bonds: broken C1-Cl2, C3-H5; formed H5-Br4
barrier: 41.9 ± 0.4 kcal/mol
reaction energy: +34.8 ± 0.5 kcal/mol

reactant: C[CH2:1][Cl:2].[Br-:3]
product: C[CH2:1][Br:3].[Cl-:2]
bonds: broken C1-Cl2; formed C1-Br3
barrier: 19.6 ± 0.3 kcal/mol
reaction energy: +6.6 ± 0.4 kcal/mol

reactant: [Br-:4].[CH3:1][CH2:2][Cl:3]
product: [BrH:4].[CH2:1]=[CH2:2].[Cl-:3]
bonds: broken C1-H5, C2-Cl3; formed H5-Br4
barrier: 37.5 ± 0.3 kcal/mol
reaction energy: +32.6 ± 0.3 kcal/mol

reactant: [Br-].[CH3:1][CH2:2][Cl:3]
product: [Br-].[CH2:1]=[CH2:2].[ClH:3]
bonds: broken C1-H4, C2-Cl3; formed Cl3-H4
barrier: 46.8 ± 0.3 kcal/mol
reaction energy: +10.4 ± 0.3 kcal/mol

reactant: C[CH:1](c1ccccc1)[Cl:2].[Br-:3]
product: C[CH:1](c1ccccc1)[Br:3].[Cl-:2]
bonds: broken C1-Cl2; formed C1-Br3
barrier: 22.1 ± 0.7 kcal/mol
reaction energy: +6.2 ± 0.8 kcal/mol

reactant: [Br-:4].c1ccc([CH:2]([CH3:1])[Cl:3])cc1
product: [BrH:4].[Cl-:3].c1ccc([CH:2]=[CH2:1])cc1
bonds: broken C1-H5, C2-Cl3; formed H5-Br4
barrier: 37.6 ± 0.7 kcal/mol
reaction energy: +25.0 ± 0.7 kcal/mol

reactant: Cl[CH:2](c1ccccc1)[CH3:1].[Br-:3]
product: Cl[CH-:2]c1ccccc1.[CH3:1][Br:3]
bonds: broken C1-C2; formed C1-Br3
barrier: 91.6 ± 2.1 kcal/mol
reaction energy: +64.7 ± 0.8 kcal/mol

reactant: ClCC[CH2:1][Cl:2].[Br-:3]
product: ClCC[CH2:1][Br:3].[Cl-:2]
bonds: broken C1-Cl2; formed C1-Br3
barrier: 19.4 ± 0.4 kcal/mol
reaction energy: +6.3 ± 0.5 kcal/mol

reactant: ClC[CH2:1][CH2:2][Cl:3].[Br-:4]
product: ClC[CH:1]=[CH2:2].[BrH:4].[Cl-:3]
bonds: broken C1-H5, C2-Cl3; formed H5-Br4
barrier: 35.6 ± 0.4 kcal/mol
reaction energy: +24.7 ± 0.5 kcal/mol

reactant: C[CH:1](CC#N)[Cl:2].[Br-:3]
product: C[CH:1](CC#N)[Br:3].[Cl-:2]
bonds: broken C1-Cl2; formed C1-Br3
barrier: 24.8 ± 0.5 kcal/mol
reaction energy: +6.1 ± 0.6 kcal/mol

reactant: C[CH:1]([Cl:2])[CH2:3]C#N.[Br-:4]
product: C/[CH:1]=[CH:3]/C#N.[BrH:4].[Cl-:2]
bonds: broken C1-Cl2, C3-H5; formed H5-Br4
barrier: 33.4 ± 0.5 kcal/mol
reaction energy: +28.2 ± 0.5 kcal/mol

reactant: N#CC[CH:2]([CH3:1])[Cl:3].[Br-:4]
product: N#CC[CH:2]=[CH2:1].[BrH:4].[Cl-:3]
bonds: broken C1-H5, C2-Cl3; formed H5-Br4
barrier: 39.7 ± 0.6 kcal/mol
reaction energy: +31.0 ± 0.6 kcal/mol

reactant: CC(Cl)[CH2:1][C:2]#N.[Br-:3]
product: CC(Cl)[CH2:1][Br:3].N#[C-:2]
bonds: broken C1-C2; formed C1-Br3
barrier: 58.4 ± 0.5 kcal/mol
reaction energy: +46.5 ± 0.6 kcal/mol

reactant: CC([CH:1](C)[Cl:2])=[CH2:3].[Br-:4]
product: C/C(=[CH:1]/C)[CH2:3][Br:4].[Cl-:2]
bonds: broken C1-Cl2; formed C3-Br4
barrier: 23.8 ± 0.5 kcal/mol
reaction energy: +10.4 ± 0.6 kcal/mol

reactant: CC([CH:1](C)[Cl:2])=[CH2:3].[Br-:4]
product: C/C(=[CH:1]\C)[CH2:3][Br:4].[Cl-:2]
bonds: broken C1-Cl2; formed C3-Br4
barrier: 24.0 ± 0.5 kcal/mol
reaction energy: +10.4 ± 0.6 kcal/mol

reactant: C=C(C)[CH:2]([CH3:1])[Cl:3].[Br-:4]
product: C=C(C)[CH:2]=[CH2:1].[BrH:4].[Cl-:3]
bonds: broken C1-H5, C2-Cl3; formed H5-Br4
barrier: 33.4 ± 0.5 kcal/mol
reaction energy: +23.6 ± 0.5 kcal/mol

reactant: C[CH:1](Cc1ccccc1)[Cl:2].[Br-:3]
product: C[CH:1](Cc1ccccc1)[Br:3].[Cl-:2]
bonds: broken C1-Cl2; formed C1-Br3
barrier: 25.1 ± 0.8 kcal/mol
reaction energy: +6.2 ± 0.8 kcal/mol

reactant: C[CH:1]([Cl:2])[CH2:3]c1ccccc1.[Br-:4]
product: C/[CH:1]=[CH:3]\c1ccccc1.[BrH:4].[Cl-:2]
bonds: broken C1-Cl2, C3-H5; formed H5-Br4
barrier: 36.4 ± 0.8 kcal/mol
reaction energy: +29.5 ± 0.8 kcal/mol

reactant: [Br-:4].c1ccc(C[CH:2]([CH3:1])[Cl:3])cc1
product: [BrH:4].[Cl-:3].c1ccc(C[CH:2]=[CH2:1])cc1
bonds: broken C1-H5, C2-Cl3; formed H5-Br4
barrier: 37.1 ± 0.8 kcal/mol
reaction energy: +29.0 ± 0.8 kcal/mol

reactant: C[CH:1]([Cl:2])[CH2:3][c:4]1ccccc1.[Br-:5]
product: C[CH:1]=[CH2:3].[Cl-:2].c1cc[c:4]([Br:5])cc1
bonds: broken C1-Cl2, C3-C4; formed C4-Br5
barrier: 84.9 ± 0.8 kcal/mol
reaction energy: +43.9 ± 0.9 kcal/mol

reactant: C[CH:1](CCO)[Cl:2].[Br-:3]
product: C[CH:1](CCO)[Br:3].[Cl-:2]
bonds: broken C1-Cl2; formed C1-Br3
barrier: 27.3 ± 0.5 kcal/mol
reaction energy: +15.2 ± 0.6 kcal/mol

reactant: OCC[CH:2]([CH3:1])[Cl:3].[Br-:4]
product: OCC[CH:2]=[CH2:1].[BrH:4].[Cl-:3]
bonds: broken C1-H5, C2-Cl3; formed H5-Br4
barrier: 41.1 ± 0.5 kcal/mol
reaction energy: +34.3 ± 0.5 kcal/mol

reactant: CC(Cl)[CH2:1][CH2:2][OH:3].[Br-:4]
product: CC(Cl)[CH:1]=[CH2:2].[BrH:4].[OH-:3]
bonds: broken C1-H5, C2-O3; formed H5-Br4
barrier: 81.8 ± 0.5 kcal/mol
reaction energy: +74.2 ± 0.6 kcal/mol